Easiest reactions found, calculated (gas phase, no zero-point energy; reactants and products apart; closed-shell steps only; from a machine-learned potential, ±0.8 kcal/mol)

product, barrier, reaction energy (kcal/mol)

Reactions of CCN(O)CC#CC(C)O
C/C=N/O.C=C=CC(C)O	45.5	+4.8
C/C=N\CC#CC(C)O.O	65.0	-21.1
C=CC#CCN(O)CC.O	70.2	+11.1
CC=C=C=CN(O)CC.O	71.4	+16.2
CCN1C/C(=C\C(C)O)O1	78.0	-10.2
CCN(O)C/C=C1/OC1C	78.1	+3.4
C#CCN(O)CC.CC=O	81.7	+15.0


Reactions of C=CC(N/C=C/C(F)(F)F)[N+](=O)[O-]
C=C/C=N\C=C\C(F)(F)F.O=NO	33.2	+15.9
O=NOC/C=C\N/C=C/C(F)(F)F	38.2	-0.5
C=CC(N/C=C/C(F)(F)F)ON=O	40.4	-0.4
C=C[C@@H]1N[C@H]2ON1O[C@@H]2C(F)(F)F	47.6	+5.7
C=C=CN/C=C/C(F)(F)F.O=NO	49.3	+29.8


Reactions of CN[C@@H]1COC=N[C@H]1C
C/C=N/C=O.C=CNC	52.9	+23.1
[C-]#[N+][C@@H](C)[C@@H](CO)NC	72.2	+17.2
C=C(NC)C(C)NC=O	77.5	-11.1
C=N[C@@H](C)[C@@H](C=O)NC	87.1	+15.6


Reactions of N#CC1(F)CS1.NOC1=C(O)OO1
N=C([C@@]1(ON)OOC1=O)[C@]1(F)CS1	10.4	-51.0
N=C(OC1=C(ON)OO1)C1(F)CS1	46.8	-10.8


Reactions of C=CC(N/C=C/C#N)C(=C)C
C=C/C=C(/C)CC(C#N)C=N	37.3	-4.8
C=CC(/N=C/CC#N)C(=C)C	61.0	+2.7
C=C=CC(=C)C.N#CCC=N	62.6	+29.5
C=C[C@@H]1N=C[C@@H](C#N)C[C@@H]1C	66.3	-15.7


Reactions of C=CC(N/C=C/Br)[Si](C)(C)C
C/C=C/[Si](C)(C)C.N=C=CBr	59.6	+22.3
C=C=C[Si](C)(C)C.N=CCBr	60.9	+20.5
C/C=C\[Si](C)(C)C.N=C=CBr	63.7	+24.1
Br.C#CNC(C=C)[Si](C)(C)C	74.3	+36.2